Isomers by computed energy, kcal/mol (gas phase, no zero-point energy; best shapes found; machine-learned potential)

| isomer | energy |
|---|---|
| C1=CN(c2ccco2)C=CN1 | 0.0 |
| C1=NCC=[N+](c2ccco2)[CH-]1 | 16.4 ± 0.8 |
| C1=CN2[C@H]3[C@@H](N1)[C@@H]1C=C[C@@]32O1 | 64.6 ± 0.8 |

| isomer | energy |
|---|---|
| C[C@H]1C=NC[C@]1(C)CN | 0.0 |
| CC1=C(C)CNCNC1 | 13.2 ± 0.6 |
| C=NC/C(C)=C(/C)CN | 22.4 ± 0.6 |
| C=NC[C@H](C)[C@]1(C)CN1 | 30.2 ± 0.6 |
| C[C@]1(CN)CN2C[C@]21C | 34.9 ± 0.7 |

| isomer | energy |
|---|---|
| CC/C(=C/N)CC(C)C | 0.0 |
| CC/C(=C/C(C)C)CN | 5.4 ± 0.6 |
| CCC1(CN)CC1(C)C | 11.3 ± 0.6 |

| isomer | energy |
|---|---|
| C=CC(C)(S)CC=C=O | 0.0 |
| CC(=S)C/C=C1\CCO1 | 10.7 ± 0.7 |
| C[C@]1(S)CC=C2OC[C@@H]21 | 16.1 ± 0.7 |
| C[C@]1(S)C[C@H]2[C@@H]3OC[C@]231 | 38.9 ± 0.7 |

| isomer | energy |
|---|---|
| O=C1CCOC1CCl | 0.0 |
| C/C=C(/O)C(=O)CCl | 5.4 ± 0.6 |
| C=CC(=O)C(O)CCl | 7.2 ± 0.6 |
| C=C/C(O)=C(\O)CCl | 14.6 ± 0.6 |
| C=C[C@]1(O)O[C@H]1CCl | 26.8 ± 0.6 |

| isomer | energy |
|---|---|
| CC(=O)/C=C\C=C=C=NO | 0.0 |
| CC1(O)C=CC=C=C1N=O | 28.3 ± 2.1 |
| C[C@]12O[C@H]1CC=C=C2N=O | 36.5 ± 2.1 |
| C[C@]1(O)C#C[C@@H](N=O)C=C1 | 37.1 ± 2.1 |